Computed reactions, easiest found (gas phase, electronic energies; reactants and products apart; ±0.6 kcal/mol)

From C1=[S+][SiH-]O1.OC1=CSBO1

| product | barrier (kcal/mol) | reaction energy (kcal/mol) |
|---|---|---|
| O=CS[SiH2]OC1=CSBO1 | 25.4 | -52.4 |

From C=C=C=CCN=C=C

| product | barrier (kcal/mol) | reaction energy (kcal/mol) |
|---|---|---|
| C=C=C(C=C)CC#N | 21.0 | -41.3 |
| C=C1CC#CC2CN12 | 47.2 | +19.8 |
| C#CN1CC1C=C=C | 54.1 | +18.1 |
| C=C=N/C=C/C#CC | 60.2 | -16.4 |
| C=C=N/C=C\C#CC | 63.0 | -15.6 |

From CCC(O)CC(=O)Br

| product | barrier (kcal/mol) | reaction energy (kcal/mol) |
|---|---|---|
| Br.CCC(O)C=C=O | 41.5 | +31.5 |
| C=C(O)Br.CCC=O | 45.5 | +35.7 |
| CC/C=C/C(=O)Br.O | 56.5 | +13.2 |
| C/C=C/O.C=C(O)Br | 62.9 | +44.4 |
| CCC(O)/C=C(\O)Br | 81.2 | +18.9 |
| CCC(O)CBr.[C-]#[O+] | 81.6 | +11.1 |

From C=C(CC)C(Cl)NO

| product | barrier (kcal/mol) | reaction energy (kcal/mol) |
|---|---|---|
| C=C(/C=N\O)CC.Cl | 29.3 | +6.1 |
| C=C(CC)C(=N)Cl.O | 63.6 | -31.4 |
| CC[C@H]1CN(O)[C@@H]1Cl | 72.3 | +2.7 |